Computed reactions, easiest found (gas phase, no zero-point energy; reactants and products apart; closed-shell steps only; from a machine-learned potential)

From C=CN(C)O.O=c1occ(CF)o1

| product | barrier (kJ/mol) | reaction energy (kJ/mol) | kind |
|---|---|---|---|
| C[C@@H]([C@H]1OC(=O)O/C1=C/F)N(C)O | 156 ± 4 | -99 ± 4 | addition |
| C[C@@H]([C@@H]1OC(=O)O/C1=C\F)N(C)O | 158 ± 4 | -95 ± 4 | addition |
| C=CN(C)OC1(O)OC=C(CF)O1 | 161 ± 4 | 3 ± 4 | addition |

* * *

From C/C=C(/C=N)C(O)(O)C(C)=N

| product | barrier (kJ/mol) | reaction energy (kJ/mol) | kind |
|---|---|---|---|
| C/C=C(/C=N)C(=O)C(C)=N.O | 209 ± 3 | 35 ± 3 | loss of water |
| CC[C@@]1(C=N)O[C@@]1(O)C(C)=N | 315 ± 3 | 41 ± 3 |  |
| C/C=C/C=N.CC(=N)C(=O)O | 337 ± 3 | 0 ± 3 |  |
| C/C=C(/C=N)C(=O)O.CC=N | 345 ± 3 | 14 ± 3 |  |
| C#N.C/C=C\C(O)(O)C(C)=N | 451 ± 3 | 55 ± 3 | loss of hydrogen cyanide |

* * *

From CON/C(CF)=C(/C)N

| product | barrier (kJ/mol) | reaction energy (kJ/mol) | kind |
|---|---|---|---|
| C=O.CC(N)C(=N)CF | 90 ± 3 | -86 ± 3 | loss of formaldehyde |
| C[C@@H](N)[C@@]1(CF)CON1 | 454 ± 3 | 36 ± 3 |  |
| C.CONC(=C=N)CF | 469 ± 9 | 142 ± 3 | loss of methane |

* * *

From NOC(N)Cl

| product | barrier (kJ/mol) | reaction energy (kJ/mol) | kind |
|---|---|---|---|
| Cl.N=CON | 73 ± 1 | 45 ± 1 | loss of hydrogen chloride |
| N.NC(=O)Cl | 322 ± 2 | -205 ± 1 | loss of ammonia |
| NOCNCl | 354 ± 2 | 137 ± 1 |  |

* * *

From CSC1([SiH2]Br)N=C1N=O

| product | barrier (kJ/mol) | reaction energy (kJ/mol) | kind |
|---|---|---|---|
| C/[S+]=C(\N=C=N[O-])[SiH2]Br | 56 ± 3 | -130 ± 3 | ring opening |
| CS(=O)/C(=N\C#N)[SiH2]Br | 152 ± 3 | -250 ± 3 |  |
| CS/C(N=C=NO)=[SiH]/Br | 160 ± 3 | -55 ± 3 |  |
| CS[C@@]12NC1=NO[Si@@H]2Br | 212 ± 3 | -150 ± 3 |  |

* * *

From C=C1C[C@@]2(C)[C@@H](O)N2P1

| product | barrier (kJ/mol) | reaction energy (kJ/mol) | kind |
|---|---|---|---|
| C=C1CC(C)=[N+]([CH-]O)P1 | 240 ± 9 | 127 ± 3 | ring opening |